Calculated reactions, lowest barriers found (electronic energies, gas phase; from a machine-learned potential, ±1.9 kJ/mol)

{"reactant": "C/C(CO)=[O+]\\c1ccccc1", "reactions_kj_mol": [{"product": "CC(C=[OH+])Oc1ccccc1", "barrier": 105, "reaction_energy": 36, "type": "[1,2] hydrogen shift"}, {"product": "C/C(=C\\[OH2+])Oc1ccccc1", "barrier": 257, "reaction_energy": 118, "type": "[1,2] hydrogen shift"}]}